Reactions found by calculation (electronic energies, gas phase; relative to separate molecules; ±0.7 kcal/mol)

F[C@]12C[C@H:2]1[BH:1]2.SC[C:4]#[C:3]S>>F[C@]12C[C@H:2]1[C:3](S)=[C:4](CS)[BH:1]2
broken B1–C2; formed B1–C4, C2–C3
barrier 5.7 kcal/mol; reaction energy -72.8 kcal/mol

F[C@]12C[C@H]1[BH:1]2.SC[C:3]#[C:2]S>>F[C@]12C[C@H]1[B:1]2/[C:2](S)=[CH:3]/CS
broken B1–H4; formed B1–C2, H4–C3
barrier 16.1 kcal/mol; reaction energy -50.3 kcal/mol